Computed reactions, easiest found (gas phase, no zero-point energy; relative to separate molecules; products apart, ions in contact; closed-shell steps only; machine-learned potential)

reaction, reaction energy, barrier (eV)
C=CC([O-])CC(=C)C>>C=CC(O)CC(=C)[CH2-],+0.46 ± 0.01,0.61 ± 0.01
C=CC([O-])CC(=C)C>>[CH-]=CC(O)CC(=C)C,+0.82 ± 0.01,0.91 ± 0.01
C=CC([O-])CC(=C)C>>C=CC1C[C-](C)CO1,+1.17 ± 0.01,1.22 ± 0.01
C=CC([O-])CC(=C)C>>C=CC(O)[CH-]C(=C)C,+0.37 ± 0.01,1.44 ± 0.02
C=CC([O-])CC(=C)C>>C=[C-]C(O)CC(=C)C,+0.96 ± 0.01,1.65 ± 0.01
C=CC([O-])CC(=C)C>>C=C(C)C/C(O)=C\[CH2-],+0.67 ± 0.09,2.23 ± 0.01
N[C@@H]1C(F)=CC[C@@H]1S>>N/C=C(\F)CCC=S,+0.46 ± 0.02,2.22 ± 0.09
N[C@@H]1C(F)=CC[C@@H]1S>>NC/C(F)=C\CC=S,+0.67 ± 0.02,3.00 ± 0.03
N[C@@H]1C(F)=CC[C@@H]1S>>F[C@@]12CC[C@H](S)[C@@H]1N2,+0.31 ± 0.02,3.47 ± 0.02
NCC(Cl)CCCF>>Cl.N/C=C\CCCF,+0.69 ± 0.02,2.43 ± 0.03
NCC(Cl)CCCF>>NC(Cl)CCCCF,-0.16 ± 0.02,2.48 ± 0.02
NCC(Cl)CCCF>>Cl.NC/C=C\CCF,+0.92 ± 0.02,2.50 ± 0.02
NCC(Cl)CCCF>>Cl.N/C=C/CCCF,+0.67 ± 0.02,2.54 ± 0.02
NCC(Cl)CCCF>>C=CCC(Cl)CN.F,+0.57 ± 0.02,2.72 ± 0.02
NCC(Cl)CCCF>>[NH3+]C[C-](Cl)CCCF,+2.72 ± 0.02,2.91 ± 0.02
NCC(Cl)CCCF>>NCC(CCl)CCF,+0.13 ± 0.02,3.24 ± 0.02
NCC(Cl)CCCF>>C=CC(Cl)CN.CF,+1.18 ± 0.02,4.12 ± 0.02
C=CCC([O-])c1ccc(F)cc1>>C=CCC(O)c1[c-]cc(F)cc1,+0.65 ± 0.04,0.76 ± 0.04
C=CCC([O-])c1ccc(F)cc1>>C=[C-]CC(O)c1ccc(F)cc1,+1.02 ± 0.04,1.09 ± 0.04
C=CCC([O-])c1ccc(F)cc1>>Fc1ccc(C2C[CH-]CO2)cc1,+1.09 ± 0.04,1.14 ± 0.04
C=CCC([O-])c1ccc(F)cc1>>C=C[CH-]C(O)c1ccc(F)cc1,+0.43 ± 0.04,1.44 ± 0.04
C=CCC([O-])c1ccc(F)cc1>>C=C[O-].C=Cc1ccc(F)cc1,+0.01 ± 0.04,2.26 ± 0.04
C=CCC([O-])c1ccc(F)cc1>>C=CC[C-](O)c1ccc(F)cc1,+0.85 ± 0.04,2.30 ± 0.04
C=CCC([O-])c1ccc(F)cc1>>[CH-]=CCC(O)c1ccc(F)cc1,+1.35 ± 0.04,2.37 ± 0.04
CCNOC(=O)CCF>>CC=N.O=C(O)CCF,-1.02 ± 0.03,1.91 ± 0.03
CCNOC(=O)CCF>>C=NC.O=C(O)CCF,-0.60 ± 0.03,2.53 ± 0.03
CCNOC(=O)CCF>>C1CN1.O=C(O)CCF,-0.15 ± 0.03,2.59 ± 0.03
CCNOC(=O)CCF>>C=CC(=O)ONCC.F,+0.54 ± 0.03,2.59 ± 0.03
CCNOC(=O)CCF>>CCNO/C(O)=C/CF,+1.02 ± 0.03,3.20 ± 0.03
CCNOC(=O)CCF>>C.C=NOC(=O)CCF,+0.69 ± 0.03,4.09 ± 0.09
CCNOC(=O)CCF>>CCC(=O)CCF.N=O,+1.70 ± 0.03,4.64 ± 0.03
CCC(Cl)SC>>C/C=C/SC.Cl,+0.73 ± 0.02,1.84 ± 0.02
CCC(Cl)SC>>CCC(C)SCl,+0.07 ± 0.02,3.05 ± 0.02
CCC(Cl)SC>>CSC(C)CCl,-0.01 ± 0.02,3.25 ± 0.02
CCC(Cl)SC>>CCC=S.CCl,+0.98 ± 0.02,3.71 ± 0.02
CCC(Cl)SC>>CSCC(C)Cl,-0.01 ± 0.02,4.52 ± 0.03
ClC(Cl)CCc1ccncc1>>Cl.Cl/C=C/Cc1ccncc1,+0.79 ± 0.03,2.59 ± 0.03
ClC(Cl)CCc1ccncc1>>ClC1(Cl)CCC2=CC=NCC21,+0.66 ± 0.03,4.18 ± 0.09
C=C(C)CCCCl>>C=C(C)C.C=CCl,+1.10 ± 0.02,2.57 ± 0.02
C=C(C)CCCCl>>C=CCC(=C)C.Cl,+0.84 ± 0.02,2.63 ± 0.02
C=C(C)CCCCl>>C=C1CCCC1.Cl,+0.19 ± 0.02,3.63 ± 0.02
C=C(C)CCCCl>>CC1(C)CCC1Cl,+0.03 ± 0.02,3.97 ± 0.02
C=C(C)CCCCl>>C[C@@H]1CC[C@@H](Cl)C1,-0.66 ± 0.02,4.57 ± 0.02
C/C=C(/Br)C=O.CC1PSN1C>>CC1N(C)S[PH]12C(C)C2(Br)C=O,+0.50 ± 0.04,0.57 ± 0.04
C/C=C(/Br)C=O.CC1PSN1C>>C/C=C(/Br)[C@@H](O)P1SN(C)[C@@H]1C,-0.79 ± 0.04,1.21 ± 0.04
C/C=C(/Br)C=O.CC1PSN1C>>C[C@@H]1P[C@@](Br)(C=O)[C@@H](C)SN1C,-1.16 ± 0.04,1.33 ± 0.04
CNOC(C)(O)Cl>>CNOC(C)=O.Cl,-0.02 ± 0.02,0.94 ± 0.02
CNOC(C)(O)Cl>>C=N.CC(=O)O.Cl,-0.87 ± 0.02,2.06 ± 0.02
CNOC(C)(O)Cl>>CNOC(O)CCl,+0.39 ± 0.02,3.07 ± 0.02
CCSC(=C=O)C=S>>CCSC1=CSC1=O,-0.04 ± 0.03,0.19 ± 0.02
CCSC(=C=O)C=S>>CCS/C=C1\SC1=O,+0.42 ± 0.02,2.37 ± 0.02
CCSC(=C=O)C=S>>CC=S.O=C=C=CS,+1.77 ± 0.02,2.42 ± 0.03
CCSC(=C=O)C=S>>C=C.O=CC(=S)C=S,+1.62 ± 0.02,2.53 ± 0.02
NC(=O)C(Cl)CCCCO>>N=C(O)C(Cl)CCCCO,+0.54 ± 0.03,2.17 ± 0.03
NC(=O)C(Cl)CCCCO>>Cl.NC(=O)/C=C/CCCO,+0.72 ± 0.03,2.41 ± 0.03
NC(=O)C(Cl)CCCCO>>N/C(O)=C(\Cl)CCCCO,+1.00 ± 0.03,2.90 ± 0.03
NC(=O)C(Cl)CCCCO>>C=CCCC(Cl)C(N)=O.O,+0.49 ± 0.03,3.28 ± 0.03
NC(=O)C(Cl)CCCCO>>[NH3+]/C([O-])=C(\Cl)CCCCO,+1.91 ± 0.03,3.49 ± 0.03
NC(=O)C(Cl)CCCCO>>NC(=O)OCCCCCCl,-0.35 ± 0.03,3.57 ± 0.03
NC(=O)C(Cl)CCCCO>>N=C=O.OCCCCCCl,+0.71 ± 0.03,3.86 ± 0.03
NC(=O)C(Cl)CCCCO>>C=O.CCCC(Cl)C(N)=O,+0.77 ± 0.03,4.04 ± 0.03